Calculated relative energies of isomers, kJ/mol (gas phase, electronic energies; best shapes found; machine-learned potential, ±2 kJ/mol)

isomer,energy
C/C=N/C(=O)N=C=O,0
C/C=N\C(=O)N=C=O,7
C/C=C1/N=NC(=O)O1,117
C/C=C1\N=NC(=O)O1,121
C=CC(=O)/N=N\C=O,246
CC1C(=O)N1N=C=O,262

---

isomer,energy
CC1=C(C)SC(C)C1,0
C=C1S[C@H](C)C[C@@H]1C,12
C=C1CCCC(C)S1,16
C=C1C[C@@H](C)S[C@H]1C,25
C[C@@H]1C[C@@H]2C[C@]2(C)S1,56
C/C=C/[C@@H]1C[C@]1(C)S,122
C=CC[C@@H]1C[C@]1(C)S,135

---

isomer,energy
[NH2+]=Cc1cccs1,0
[NH2+]=C=C1C=CCS1,183
N=Cc1ccc[sH+]1,198
[NH2+]=C=C1CC=CS1,205
NC#C/C=C\C=[SH+],252

---

isomer,energy
C[C@@H]1[C@@H]2CSN1CO2,0
C=C/N=C/OCCS,29
C=CN1COCCS1,48
C/C=N/COCC=S,80
C/C=N\COCC=S,92
C=CSN(C=C)CO,92
C=CNCOCC=S,94
C[CH-][N+]1=COCCS1,222
[CH-]=C[NH+]1COCCS1,361